Retro-[2+2] cycloaddition: 6 computed examples (gas phase, electronic energies; products apart; closed-shell steps only; machine-learned potential, ±0.02 eV)

(reaction energy; eV)
C[C@H]1[C@@H](O)C(=O)[C@@H]1CCl → C/C=C\O.O=C=CCCl: 1.03
CS[C@H]1CC(=S)[C@H]1C → C/C=C\SC.C=C=S: 1.08
CCCC1=NCN1 → C=N.CCCC#N: -0.09
CS[C@H]1CC(=S)[C@H]1C → C=CSC.CC=C=S: 1.08
C[C@H]1[C@@H](O)C(=O)[C@@H]1CCl → C/C=C/CCl.O=C=CO: 1.69
C[C@H]1[C@@H](CS)C[C@@H]1C → C/C=C/C.C=CCS: 0.92